Calculated reactions, lowest barriers found (gas phase, no zero-point energy; relative to separate molecules; products apart, ions in contact; closed-shell steps only; from a machine-learned potential)

# C[C@@H](N)[C@@H]1CC(F)=N1
→ C=C(F)/N=C/C(C)N: activation energy 1.58 ± 0.02 eV   reaction energy -0.02 ± 0.02 eV  (ring opening)
→ C=CC(C)N.N#CF: activation energy 2.70 ± 0.02 eV   reaction energy 1.27 ± 0.02 eV  (retro-[2+2] cycloaddition)
→ CC=N.FC1CC=N1: activation energy 2.92 ± 0.02 eV   reaction energy 1.27 ± 0.02 eV
→ C=CN.FC1CC=N1: activation energy 3.01 ± 0.03 eV   reaction energy 1.40 ± 0.02 eV
→ CC([NH3+])C1=N[C-](F)C1: activation energy 3.13 ± 0.02 eV   reaction energy 2.85 ± 0.02 eV  ([1,3] hydrogen shift)
→ C[C@@H]1N=C(F)N[C@@H]1C: activation energy 3.31 ± 0.02 eV   reaction energy -1.01 ± 0.02 eV
→ C.N=CC1CC(F)=N1: activation energy 3.86 ± 0.09 eV   reaction energy 0.84 ± 0.02 eV  (loss of methane)

# CC(C)=[NH+][Si-](F)CF
→ CC(C)=N[SiH](F)CF: activation energy 1.64 ± 0.03 eV   reaction energy -1.30 ± 0.02 eV  ([1,2] hydrogen shift)
→ CC(C)N/[Si](F)=C/F: activation energy 2.13 ± 0.09 eV   reaction energy 0.35 ± 0.02 eV  ([1,4] hydrogen shift)

# CON[C@@H]([C@H](C)Cl)[C@@H](C)F
→ C/C=C(\NOC)C(C)F.Cl: activation energy 2.39 ± 0.03 eV   reaction energy 0.78 ± 0.03 eV  (loss of hydrogen chloride)
→ CO.C[C@H](Cl)C(=N)[C@@H](C)F: activation energy 2.58 ± 0.03 eV   reaction energy -0.95 ± 0.03 eV  (loss of methanol)

# C=CBC(C)CC(=C)C
→ BC=C.C=C(C)/C=C/C: activation energy 1.27 ± 0.03 eV   reaction energy 1.17 ± 0.03 eV
→ C=CBCC1CC1(C)C: activation energy 2.57 ± 0.03 eV   reaction energy 0.25 ± 0.03 eV

# CC/C(C)=C(\C)OC(C)O
→ CC=O.CCC(C)C(C)=O: activation energy 1.37 ± 0.02 eV   reaction energy -0.01 ± 0.02 eV  (loss of acetaldehyde)
→ CC/C(C)=C(\C)O.CC=O: activation energy 1.92 ± 0.02 eV   reaction energy 0.48 ± 0.02 eV  (loss of acetaldehyde)
→ C=CO.CCC(C)C(C)=O: activation energy 2.05 ± 0.02 eV   reaction energy 0.39 ± 0.02 eV
→ C=CO/C(C)=C(\C)CC.O: activation energy 2.99 ± 0.02 eV   reaction energy 0.83 ± 0.02 eV  (loss of water)
→ C.CC/C(C)=C(\C)OC=O: activation energy 3.71 ± 0.02 eV   reaction energy 0.01 ± 0.02 eV  (loss of methane)

# C=C(C=O)NC.C[C@@H]1[C@@H](C)N1N
→ CN/C(C)=C\[O-].C[C@@H]1[C@@H](C)[N+]1=N: activation energy 2.00 ± 0.09 eV   reaction energy 1.28 ± 0.09 eV  (hydrogen transfer between molecules)
→ CN[C@@H](C=O)CNN1[C@H](C)[C@H]1C: activation energy 2.18 ± 0.04 eV   reaction energy -0.40 ± 0.04 eV  (addition)
→ CN/C(=C/O)CC[C@@H]1[C@@H](C)N1N: activation energy 2.66 ± 0.04 eV   reaction energy -0.20 ± 0.04 eV  (addition)